Isomers by computed energy, kcal/mol (gas phase, no zero-point energy; best shapes found; machine-learned potential, ±0.6 kcal/mol)

| isomer | energy |
|---|---|
| COC1=NC(=N)CC1 | 0.0 |
| C/N=C1/CCC(=N)O1 | 1.2 |
| COC(=N)CCC#N | 4.9 |
| COC(=N)C1CC1=N | 44.7 |

| isomer | energy |
|---|---|
| N=C(CC(N)=O)OCC(F)F | 0.0 |
| NC(=O)CC1(N)OCC1(F)F | 9.1 |
| N=C(O)CC(=N)OCC(F)F | 13.5 |

| isomer | energy |
|---|---|
| CC(=N)OCC(C)=O | 0.0 |
| C=C(O)COC(C)=N | 7.6 |
| CC(=N)O/C=C(\C)O | 12.8 |

| isomer | energy |
|---|---|
| C#CC1CSC(=C)N1 | 0.0 |
| C=C1NC=C=CCS1 | 10.8 |
| C#CC1CC(SC)=N1 | 14.7 |
| C#C/C=N/C(=C)SC | 16.2 |
| C#C/C=N/C(=[CH-])[SH+]C | 96.3 |

| isomer | energy |
|---|---|
| CC(=O)CCOC(=N)CF | 0.0 |
| C/C(O)=C\COC(=N)CF | 10.9 |
| C=C(O)CCOC(=N)CF | 11.8 |
| CC1=CCOC(CF)NO1 | 54.5 |

| isomer | energy |
|---|---|
| C[C@H]1PC[C@H]1OCF | 0.0 |
| C[C@H]1P[C@@]1(C)OCF | 5.3 |
| C[C@H]1P[C@]1(C)OCF | 5.8 |
| C=C(OCF)C(C)P | 7.7 |